Hydrogen shift, calculated (gas phase, no zero-point energy; closed-shell steps only)

reaction energy, barrier in eV
- [CH+]1CCC[C@H]([C@H]2CO2)C1 → C1CC[C+](C2CO2)CC1: -0.82 ± 0.02, 0.08 ± 0.02
- O/N=C1\OCNNCP1O → O/N=C1\O[CH-]N[NH2+]CP1O: 2.36 ± 0.03, 2.77 ± 0.03
- c1coc(C2C[CH+]CCC2)c1 → C1=CC(=C2CCCCC2)[O+]=C1: -1.55 ± 0.02, 0.25 ± 0.02
- CN1OCPC=C1N=O → CN1[OH+]CP=C/C1=N/[O-]: 1.87 ± 0.03, 2.29 ± 0.03
- CC(=S)C1C=NNC1 → C/C([S-])=C1/C=N[NH2+]C1: 0.91 ± 0.02, 2.20 ± 0.02
- [CH+]1CCCC(C2CCC2)C1 → C1CC[C+](C2CCC2)CC1: -0.75 ± 0.02, 0.13 ± 0.02
- CSC1=C(Cl)NC(C)C1 → CSC1=C(Cl)[NH2+]C(C)[CH-]1: 1.98 ± 0.03, 3.06 ± 0.03
- C=CC1C[CH+]CCC1 → [CH2+]C=C1CCCCC1: -0.83 ± 0.01, 0.25 ± 0.01
- C[C@H]1CB[C@@H](Cl)CO1 → C[C@H]1C[BH2-][C@@H](Cl)C=[O+]1: 1.09 ± 0.02, 1.27 ± 0.02
- CC(=S)C1C=NNC1 → CC(=S)C1[CH-][NH+]=NC1: 1.01 ± 0.02, 2.52 ± 0.03
- C[C@@]12C[C@@H](N)C[C@@](C)(C1)O2 → C[C@@]12[CH-][C@@](C)(C[C@@H](N)C1)[OH+]2: 3.61 ± 0.03, 3.76 ± 0.03
- C[C@H]1CB[C@@H](Cl)CO1 → CC1=[O+]CC(Cl)[BH2-]C1: 0.68 ± 0.02, 0.98 ± 0.02